Calculated reaction energies (electronic energies, gas phase; products apart; closed-shell steps only)

From NC1=CCCC(Cl)O1

| product | reaction energy (kJ/mol) |
|---|---|
| C=CC(N)=O.C=CCl | 78 ± 2 |
| N=C1CCCC(Cl)O1 | -22 ± 2 |
| N=C=CCCC(O)Cl | 95 ± 2 |

From C=NC(C)(CC)ON

| product | reaction energy (kJ/mol) |
|---|---|
| CC/C(C)=N/C.N=O | 110 ± 9 |
| CCC1(C)NCNO1 | -56 ± 2 |
| C/N=C(\C)ON.C=C | 73 ± 2 |
| C=NC(=C)CC.NO | 83 ± 2 |
| C=C(CC)ON.C=N | 98 ± 2 |

From NNC(=O)O

| product | reaction energy (kJ/mol) |
|---|---|
| NN.O=C=O | 23 ± 1 |
| NN=C(O)O | 59 ± 1 |
| NN=C=O.O | 129 ± 2 |
| OC1(O)NN1 | 163 ± 1 |
| O.O=C1NN1 | 213 ± 1 |
| N=C(O)ON | 146 ± 1 |

From C=C1NC(=N)/C1=C\C

| product | reaction energy (kJ/mol) |
|---|---|
| C=C([NH-])/C(C#[NH+])=C/C | 211 ± 9 |